Calculated barriers for different R in [R]C(=O)CC(=O)[O-] (loss of ketene) (electronic energies, gas phase; lowest routes found; ±0.6 kcal/mol)

R = difluoromethyl: O=C([O-])CC(=O)C(F)F → C=C=O.O=C([O-])C(F)F

barrier, kcal/mol
O=C([O-])CC(=O)C(F)(F)F → C=C=O.O=C([O-])C(F)(F)F: 31
N#CC(=O)CC(=O)[O-] → C=C=O.N#CC(=O)[O-]: 32
CS(=O)(=O)C(=O)CC(=O)[O-] → C=C=O.CS(=O)(=O)C(=O)[O-]: 34
CS(=O)C(=O)CC(=O)[O-] → C=C=O.CS(=O)C(=O)[O-]: 35
O=C([O-])CC(=O)C(F)F → C=C=O.O=C([O-])C(F)F: 36
O=CC(=O)CC(=O)[O-] → C=C=O.O=CC(=O)[O-]: 40
O=C([O-])CC(=O)F → C=C=O.O=C([O-])F: 42
CP(C)C(=O)CC(=O)[O-] → C=C=O.CP(C)C(=O)[O-]: 44
O=C([O-])CC(=O)Oc1ccccc1 → C=C=O.O=C([O-])Oc1ccccc1: 47
O=C([O-])CC(=O)CC(=O)O → C=C=O.O=C([O-])CC(=O)O: 53